Isomers by computed energy, kJ/mol (gas phase, no zero-point energy; best shapes found; from a machine-learned potential)

isomer,energy
CO/C([O-])=C(\C)C(=O)O,0
COC(=O)C(C)C(=O)[O-],3 ± 2
CO/C([O-])=C(/C)C(=O)O,21 ± 2
C/C=C(/[O-])OC(=O)OC,123 ± 2

isomer,energy
CP(C)CC(C(=O)[O-])C(F)(F)F,0
CP(C)C/C(=C(\[O-])O)C(F)(F)F,66 ± 4
[CH2-]C(C(=O)OP(C)C)C(F)(F)F,217 ± 4

isomer,energy
O=C1COC(NS)C1,0
C=C(O)CN(S)C=O,3 ± 2
CC(=O)CO/C=N/S,27 ± 2
O=C1COCN(S)C1,47 ± 2
C=C1COC(NS)O1,52 ± 2
OC1=COC(NS)C1,53 ± 2
C=C(O)CO/C=N/S,65 ± 2
C=C(CO)O/C=N/S,94 ± 2

isomer,energy
FC1=CN[C@H]2CCCC[C@H]12,0
N=C[C@H](F)[C@@H]1C=CCCC1,16 ± 3
N/C=C(/F)C1C=CCCC1,28 ± 3
N=C[C@]1(F)[C@H]2CCC[C@@H]1C2,33 ± 3
N=C[C@@]1(F)[C@H]2CCCC[C@H]21,58 ± 3